Isomers by computed energy, kcal/mol (gas phase, no zero-point energy; best shapes found; ±0.6 kcal/mol)

C#Cc1ccc[nH]1  0.0
C#CC1=NCC=C1  16.8
C#CC1=NC=CC1  17.7
C#CC1=NCC1=C  45.8
C#C[C@@]12C[C@@H]1C=N2  65.2

CC(=S)/C(N)=N/C=O  0.0
CC(=S)C(=N)/N=C\O  8.4
CN(C=O)C(N)=C=S  29.7

CCC([SiH3])/C(C=N)=C(\C)F  0.0
CC[C@@H]([SiH3])C1=C(N)[C@]1(C)F  24.8
CCC([SiH3])/C([C]N)=C(/C)F  34.0

O=S1(=O)CCC=C1c1ccncc1  0.0
C/C=C\C(c1ccncc1)=S(=O)=O  32.1
O=S1(O)=CCC=C1c1ccncc1  43.9

C/N=C(\O)C(C)CS  0.0
C/N=C(\O)CC(C)S  0.6
CN[C@@]1(O)SC[C@H]1C  8.1
CN/C(O)=C(/C)CS  11.2

CCC(=O)C(N)C(C)C  0.0
CC/C(O)=C(\N)C(C)C  11.9
C/C=C(\O)C(N)C(C)C  12.2

CC(O)N(C)C(=O)CO  0.0
CN(CCO)C(=O)CO  5.5
CN1CCOC1(O)CO  14.2
CO/C(CO)=N/CCO  25.6
CN(CCO)/C(O)=C\O  33.2
C[NH+](CCO)/C([O-])=C/O  43.8

CCC1(C)OCSC(C)=C1Cl  0.0
C/C=C(\Cl)C(C)(CC)OC=S  14.2
C=C(CC)/C(Cl)=C(/C)SCO  15.3

CSC1OCNC1=O  0.0
CSC(=C=O)OCN  35.2
CS/C(=C\[O-])OC=[NH2+]  52.8

CC1O[SiH2]CN1C  0.0
CC(=O)N(C)C[SiH3]  15.5
C=C(O)N(C)C[SiH3]  43.1
C=C([O-])[NH+](C)C[SiH3]  56.1